Calculated reactions and barriers (electronic energies, gas phase; products apart; closed-shell steps only; from a machine-learned potential)

C=C(C)N[C@H](C)[C@@H](C)[N:1]([CH3:2])[NH2:3] → C=C(C)N[C@H](C)[C@@H](C)[N:1]=[CH2:2].[NH3:3] (loss of ammonia): broken N1–N3, C2–H4; formed N3–H4; barrier 68 ± 1 kcal/mol, reaction energy -11 ± 1 kcal/mol

C=C(C)N[C@H](C)[C@@H:1](C)[N:2](C)[NH2:3] → C=C(C)NC(C)/[C:1](C)=[N:2]/C.[NH3:3] (loss of ammonia): broken C1–H4, N2–N3; formed N3–H4; barrier 74 ± 1 kcal/mol, reaction energy -17 ± 1 kcal/mol

C=C(C)N[C@H:1](C)[C@H:2](N(C)N)[CH3:3] → C=C(C)N[CH2:1]C.CN(N)[CH:2]=[CH2:3] (fragmentation): broken C1–C2, C3–H4; formed C1–H4; barrier 106 ± 1 kcal/mol, reaction energy 19 ± 1 kcal/mol

CC/C(=C(\N)Cl)[CH:1]([CH3:2])[Cl:3] → CC/C(=C(\N)Cl)[CH:1]=[CH2:2].[ClH:3] (loss of hydrogen chloride): broken C1–Cl3, C2–H4; formed Cl3–H4; barrier 36 ± 1 kcal/mol, reaction energy 17 ± 1 kcal/mol

CC/C(C(C)Cl)=[C:1](\[NH2:2])[Cl:3] → CCC(C(C)Cl)=[C:1]=[NH:2].[ClH:3] (loss of hydrogen chloride): broken C1–Cl3, N2–H4; formed Cl3–H4; barrier 42 ± 1 kcal/mol, reaction energy 22 ± 1 kcal/mol

CC/[C:1](=C(/Cl)[NH2:2])C(C)Cl → CC[C@H:1](C(Cl)=[NH:2])[C@H](C)Cl ([1,3] hydrogen shift): broken N2–H3; formed C1–H3; barrier 66 ± 1 kcal/mol, reaction energy -6 ± 1 kcal/mol

CC/[C:1](=C(/Cl)[NH2:2])C(C)Cl → CC[C@@H:1](C(Cl)=[NH:2])[C@H](C)Cl ([1,3] hydrogen shift): broken N2–H3; formed C1–H3; barrier 67 ± 1 kcal/mol, reaction energy -5 ± 1 kcal/mol

CC(Cl)/C(=C(\Cl)[NH2:3])[CH2:2][CH3:1] → CC(Cl)C(C(Cl)=[NH:3])=[CH2:2].[CH4:1] (loss of methane): broken C1–C2, N3–H4; formed C1–H4; barrier 69 ± 1 kcal/mol, reaction energy 18 ± 1 kcal/mol

C[N:2](N=[CH2:1])[S:3][CH3:4] → C/[N:2]=N/[CH3:1].[S:3]=[CH2:4] (fragmentation): broken N2–S3, C4–H5; formed C1–H5; barrier 43 ± 1 kcal/mol, reaction energy 17 ± 1 kcal/mol

CN(N=[CH2:1])[S:2][CH3:3] → C/[N+](=N/[CH2:1][CH3:3])[S-:2] ([1,4] shift of a group): broken S2–C3; formed C1–C3; barrier 52 ± 1 kcal/mol, reaction energy -7 ± 1 kcal/mol

C[N:2](N=[CH2:1])[S:3][CH3:4] → C/[N:2]=N\[CH3:1].[S:3]=[CH2:4] (fragmentation): broken N2–S3, C4–H5; formed C1–H5; barrier 52 ± 1 kcal/mol, reaction energy 26 ± 1 kcal/mol

CSN(C)[N:2]=[CH2:1] → CSN(C)[NH:2][CH:1] ([1,2] hydrogen shift): broken C1–H3; formed N2–H3; barrier 80 ± 1 kcal/mol, reaction energy 41 ± 1 kcal/mol

F[B-:2](F)([OH+:1]CCCS)[F:3] → F[B:2](F)[O:1]CCCS.[FH:3] (loss of hydrogen fluoride): broken O1–H4, B2–F3; formed H4–F3; barrier 32 ± 1 kcal/mol, reaction energy 18 ± 1 kcal/mol

F[B-:3](F)([OH+:2][CH2:1]CCS)[F:4] → F[B:3](F)[OH:2].SCC[CH2:1][F:4] (fragmentation): broken C1–O2, B3–F4; formed C1–F4; barrier 63 ± 1 kcal/mol, reaction energy 27 ± 1 kcal/mol

C[C@@H]1C[C@@]1(Br)[C@@H:1]1C=C[O:2]1 → C[C@@H]1C[C@@]1(Br)/[CH:1]=C/C=[O:2] (ring opening): broken C1–O2; barrier 22 ± 1 kcal/mol, reaction energy -26 ± 1 kcal/mol

C[C@@H]1C[C@@]1(Br)[C@@H:1]1[CH:2]=[CH:3][O:4]1 → C[C@@H]1C[C@@]1(Br)[CH:1]=[O:4].[CH:2]#[CH:3] (retro-[2+2] cycloaddition): broken C1–C2, C3–O4; barrier 66 ± 1 kcal/mol, reaction energy 14 ± 1 kcal/mol

C[C@@H]1[CH2:1][C@:2]1([C@@H]1C=CO1)[Br:3] → C[C@@H]1[CH:1]=[C:2]1[C@@H]1C=CO1.[BrH:3] (loss of hydrogen bromide): broken C1–H4, C2–Br3; formed Br3–H4; barrier 71 ± 1 kcal/mol, reaction energy 45 ± 1 kcal/mol

C[C@H:1]1[C@](Br)([C@H]2O[CH:4]=[CH:3]2)[CH2:2]1 → C[C@H:1]1[C@]2(Br)[C@H]3O[C@@H:4]([CH2:2]2)[C@H:3]31 (rearrangement): broken C1–C2; formed C1–C3, C2–C4; barrier 76 ± 2 kcal/mol, reaction energy -12 ± 1 kcal/mol

C[C@@H]1[CH2:1][C@@:2]1(Br)[C@@H:3]1C=[CH:4]O1 → C1=[CH:3]O[CH2:4]1.CC1[CH:1]=[C:2]1Br (fragmentation): broken C1–H5, C2–C3; formed C4–H5; barrier 80 ± 1 kcal/mol, reaction energy 55 ± 1 kcal/mol

NCC[S:1][C@H:2]([C@@H](O)F)[SH:3] → NCC[SH:1].OC(F)[CH:2]=[S:3] (fragmentation): broken S1–C2, S3–H4; formed S1–H4; barrier 39 ± 1 kcal/mol, reaction energy 25 ± 1 kcal/mol

NCCS[C@@H](S)[C@@H:1]([OH:2])[F:3] → NCCSC(S)[CH:1]=[O:2].[FH:3] (loss of hydrogen fluoride): broken C1–F3, O2–H4; formed F3–H4; barrier 51 ± 1 kcal/mol, reaction energy 13 ± 1 kcal/mol

C[C@H]1S[NH:1][C:2](F)([F:3])[Si@@H]1C → C[C@H]1S[N:1]=[C:2](F)[Si@@H]1C.[FH:3] (loss of hydrogen fluoride): broken N1–H4, C2–F3; formed F3–H4; barrier 47 ± 1 kcal/mol, reaction energy 5 ± 1 kcal/mol

C[C@H]1SN[C:1](F)([F:2])[Si@@H:3]1C → CC1SN[C:1](F)=[Si:3]1C.[FH:2] (loss of hydrogen fluoride): broken C1–F2, Si3–H4; formed F2–H4; barrier 58 ± 1 kcal/mol, reaction energy 43 ± 1 kcal/mol

C[Si@H]1C(F)(F)[NH:3][S:2][C@@H:1]1C → C[SiH](C(F)(F)[NH2:3])[C:1](C)=[S:2] (rearrangement): broken C1–H4, S2–N3; formed N3–H4; barrier 64 ± 1 kcal/mol, reaction energy -1 ± 1 kcal/mol

C[Si@H]1C(F)(F)N[S:3][C@@H:2]1[CH3:1] → C[SiH]1C(F)(F)N[S:3][CH2:1][CH2:2]1 (rearrangement): broken C1–H4, C2–S3; formed C1–S3, C2–H4; barrier 88 ± 1 kcal/mol, reaction energy -3 ± 1 kcal/mol

C#CC(/N=[CH:2]/CC)=[CH2:1] → C#CC1=N[CH:2](CC)[CH2:1]1 (ring closure (ring of 4)): formed C1–C2; barrier 40 ± 1 kcal/mol, reaction energy 6 ± 1 kcal/mol

C=C([C:2]#[CH:1])/[N:3]=C/[CH2:4]C → C=C1[C:2](=[CH2:1])[N:3]1/C=[CH:4]/C (rearrangement): broken C4–H5; formed C1–H5, C2–N3; barrier 59 ± 1 kcal/mol, reaction energy 23 ± 1 kcal/mol

C[CH2:4]/C=N/C([C:2]#[CH:1])=[CH2:3] → C/[CH:4]=C/N=C1\[CH:2]=[CH:1][CH2:3]1 (rearrangement): broken C4–H5; formed C1–C3, C2–H5; barrier 87 ± 1 kcal/mol, reaction energy -7 ± 1 kcal/mol

C#CC(/N=[CH:2]/C[CH3:3])=[CH2:1] → C#C/C(=N\[CH:2]1C[CH2:3]1)[CH3:1] (rearrangement): broken C3–H4; formed C1–H4, C2–C3; barrier 89 ± 1 kcal/mol, reaction energy 7 ± 1 kcal/mol